Addition, calculated (electronic energies, gas phase; relative to separate molecules; from a machine-learned potential)

(barrier, reaction energy; kcal/mol)
C/N=C1\CC1=O.CCO/C=C/N | CCO[C@H](C=N)[C@@]1(O)C/C1=N\C | 4.5 ± 0.8 | -33.3 ± 0.8
C=C(S)CCC.OC#C[SiH3] | CCCC(S)CC([SiH3])=C=O | 20.3 ± 0.7 | -50.3 ± 0.7
C#CC(O)(O)S.OC1SC=C1S | O[C@H]1S[C@@H](/C=C/C(O)(O)S)C1=S | 21.1 ± 0.8 | -45.5 ± 0.8
CC#C/C=C\O.CCSC1=CS1 | CC#C/C=C\OC1(SCC)CS1 | 21.8 ± 0.9 | -40.9 ± 0.9
C1=CCN=CC1.S=NC1C=C1S | S=N[C@H]1C(=S)[C@@H]1[C@H]1CCC=NC1 | 27.1 ± 2.2 | -35.0 ± 2.2
O=C1OCCO1.[SiH3][C@H]1C[C@H]1Cl | Cl[C@@H]1C[C@@H]1[SiH2]OC1OCCO1 | 35.1 ± 0.8 | -26.6 ± 0.8
C/C(Cl)=C/[SiH3].CCc1ncco1 | CC[C@H]1N=C[C@H]([SiH2]/C=C(/C)Cl)O1 | 37.1 ± 0.8 | -5.9 ± 0.8
CC1=C(Br)CO1.CSc1coso[nH]1 | CS[C@]1([C@@]2(C)OC=C2Br)COSON1 | 43.6 ± 1.0 | -21.8 ± 1.0